Calculated reaction energies (electronic energies, gas phase; reactants and products apart; machine-learned potential, ±0.7 kcal/mol)

C=C1CN=C1N.CC(Cl)=C=CO
* CC1(Cl)CC2=C(N)N(C2)/C1=C/O, energy change 11.1 kcal/mol  ([4+2] cycloaddition)

C=CC1=NNCC(C)(S)O1
* C=CC(=O)NNCC(C)=S, energy change 2.2 kcal/mol
* C=C/C(O)=N/NCC(C)=S, energy change 7.2 kcal/mol
* C=CC1=NNCC(=C)O1.S, energy change 21.4 kcal/mol  (loss of hydrogen sulfide)
* C=CC1=NNC=C(C)O1.S, energy change 23.2 kcal/mol  (loss of hydrogen sulfide)
* C=CC1=NN[C@@H]2S[C@]2(C)O1.[H][H], energy change 30.2 kcal/mol  (loss of hydrogen)
* C=C/C(=N/NC)OC(C)=S, energy change 13.4 kcal/mol
* C.C=CC1=NNCC(=S)O1, energy change 13.0 kcal/mol  (loss of methane)

C/N=C(\O)NBr.FC1=CC1
* CN(C(=O)NBr)C1(F)CC1, energy change -71.0 kcal/mol  (addition)
* CN(/C(O)=N\Br)[C@@H]1C[C@H]1F, energy change -54.0 kcal/mol  (addition)
* C=N[C@@](O)(NBr)[C@@H]1C[C@H]1F, energy change -48.3 kcal/mol  (addition)
* C=NC(O)(NBr)C1(F)CC1, energy change -46.7 kcal/mol  (addition)